Loss of methanethiol, calculated (gas phase, no zero-point energy; products apart; closed-shell steps only)

(barrier, reaction energy; eV)
CSC(C)CNO | CC1CN1O.CS | 3.48 ± 0.09 | 1.33 ± 0.02
CS/C(=C(\C)O)N(C)SC | C/N=C(\SC)C(C)=O.CS | 1.43 ± 0.03 | 0.02 ± 0.03
CC[C@@H](C=O)[C@H](S)SC | CCC(C=O)C=S.CS | 1.64 ± 0.03 | 0.96 ± 0.03
CCC(C)SC | C=CCC.CS | 3.16 ± 0.02 | 1.06 ± 0.02
CSC(C)CNO | C=CCNO.CS | 3.23 ± 0.02 | 1.09 ± 0.02
CSC(C)(NN)[SiH2]O | C/C(NN)=[SiH]/O.CS | 2.48 ± 0.02 | 1.89 ± 0.02
O=C(S)CS | CS.O=C=S | 3.05 ± 0.02 | -0.35 ± 0.02
CS[C@@H](S)[C@H](N)[C@@](C)(Cl)CN | CS.C[C@](Cl)(CN)[C@@H](N)C=S | 1.67 ± 0.03 | 0.80 ± 0.03
CCC(C)(CC)C(C)SC | C=CC(C)(CC)CC.CS | 3.00 ± 0.03 | 0.98 ± 0.03
CSC(C)(C=O)C(C)(C)F | C=C(C=O)C(C)(C)F.CS | 2.77 ± 0.09 | 0.86 ± 0.03